Easiest reactions found, calculated (gas phase, electronic energies; relative to separate molecules; products apart, ions in contact; closed-shell steps only)

Reactions of C[C@H](/C=C/O)[C@H](C)CCl

| product | reaction energy (kJ/mol) | barrier (kJ/mol) |
|---|---|---|
| C[C@H](CCl)[C@H](C)CC=O | -31 ± 3 | 261 ± 3 |
| C/C=C/CO.C/C=C/Cl | 114 ± 3 | 262 ± 3 |
| C/C=C\CO.C=CCCl | 128 ± 3 | 279 ± 3 |


Reactions of C=CC1=CN(N)CNC1

| product | reaction energy (kJ/mol) | barrier (kJ/mol) |
|---|---|---|
| C=CC(=C)/C=N/N.C=N | 116 ± 3 | 212 ± 3 |
| C=CC(/C=N/N)CN=C | 54 ± 3 | 260 ± 3 |
| C/C=C1/CNCN2NC12 | 50 ± 3 | 389 ± 3 |


Reactions of CC1=C=CNC(=N)C1

| product | reaction energy (kJ/mol) | barrier (kJ/mol) |
|---|---|---|
| CC1=C=CN=C(N)C1 | 8 ± 2 | 193 ± 2 |
| C[C@H]1C2=CNC(=N)[C@@H]21 | 23 ± 2 | 232 ± 3 |
| C#CC(=C)C.N=C=N | 53 ± 2 | 234 ± 2 |
| CC1=C=C[NH2+]C([NH-])=C1 | 130 ± 2 | 287 ± 2 |
| CC1=C2CN2C(=N)C1 | 61 ± 2 | 301 ± 9 |
| CC1=CC=NC(=N)C1 | -170 ± 2 | 355 ± 3 |


Reactions of CC1=CCSC(F)N1O

| product | reaction energy (kJ/mol) | barrier (kJ/mol) |
|---|---|---|
| C=C/C(C)=N\O.FC=S | 96 ± 3 | 203 ± 3 |
| CC1=N[C@H](F)SC[C@H]1O | -141 ± 3 | 213 ± 9 |
| CC1=NC(F)SC=C1.O | -129 ± 3 | 216 ± 3 |
| C[C@]12CCS[C@@H](F)N1O2 | 31 ± 3 | 304 ± 3 |
| CC1=CCSC(F)=N1.O | -137 ± 3 | 330 ± 3 |


Reactions of NC1=NCSC1.ON1[C@H]2C[C@H]21

| product | reaction energy (kJ/mol) | barrier (kJ/mol) |
|---|---|---|
| N[C@]1(ON2[C@H]3C[C@H]32)CSCN1 | -33 ± 3 | 141 ± 3 |


Reactions of C=C(N)SC=N.N=C=CCC=O

| product | reaction energy (kJ/mol) | barrier (kJ/mol) |
|---|---|---|
| N=CSC(=[NH2+])C/C([NH-])=C/CC=O | 92 ± 9 | 119 ± 5 |
| C=C(NC(=N)CCC=O)SC=N | -159 ± 4 | 194 ± 4 |


Reactions of CPC(OC=O)SC

| product | reaction energy (kJ/mol) | barrier (kJ/mol) |
|---|---|---|
| C/P=C/SC.O=CO | 30 ± 2 | 161 ± 2 |
| C/P=C\OC=O.CS | 93 ± 2 | 246 ± 2 |
| CSC1OCOP1C | -29 ± 2 | 339 ± 2 |
| CP[C@H]1O[C@H](O)CS1 | 9 ± 2 | 347 ± 2 |
| C=O.CSC1OP1C | 131 ± 2 | 353 ± 3 |


Reactions of C/C(=C(\N)O)C(F)F

| product | reaction energy (kJ/mol) | barrier (kJ/mol) |
|---|---|---|
| C/C(=C\F)C(N)=O.F | -10 ± 2 | 79 ± 2 |
| C/C(=C/F)C(N)=O.F | -10 ± 2 | 94 ± 2 |
| CC(=C=O)C(F)F.N | 75 ± 2 | 165 ± 2 |
| CC(C(N)=O)C(F)F | -91 ± 2 | 183 ± 2 |
| C/C(=C(\[NH-])[OH2+])C(F)F | 239 ± 2 | 266 ± 2 |


Reactions of O=C1CCC(S)CC1

| product | reaction energy (kJ/mol) | barrier (kJ/mol) |
|---|---|---|
| O[C@@]12CC[C@@H](CC1)S2 | 9 ± 2 | 236 ± 2 |
| OC1=CCC(S)CC1 | 38 ± 2 | 290 ± 2 |
| O=C1CC=CCC1.S | 86 ± 2 | 297 ± 2 |
| CCC1CCC(=O)S1 | -30 ± 2 | 310 ± 2 |
| O[C@]12CC[C@@H](S)[C@H]1C2 | 119 ± 2 | 387 ± 2 |
| CCC(=O)CCC=S | 76 ± 2 | 446 ± 2 |


Reactions of C=C(C)C(N)=S.NC1(Cl)N=C1O

| product | reaction energy (kJ/mol) | barrier (kJ/mol) |
|---|---|---|
| C/C(CNC1(Cl)N=C1O)=C(\N)S | -4 ± 4 | 89 ± 4 |


Reactions of C#CNOCO.S=C1CC2SN12

| product | reaction energy (kJ/mol) | barrier (kJ/mol) |
|---|---|---|
| OCON=C=CS[C@H]1C[C@H]2SN21 | -138 ± 4 | 80 ± 4 |
| C=C(NOCO)SC1=CC2SN12 | -122 ± 4 | 135 ± 4 |


Reactions of CC(=O)/[N+](C)=C\C(C)(C)C

| product | reaction energy (kJ/mol) | barrier (kJ/mol) |
|---|---|---|
| CC1=[N+](C)C(C(C)(C)C)O1 | 4 ± 3 | 121 ± 3 |
| C=C(C)C.C=[N+](C)C(C)=O | 89 ± 3 | 210 ± 3 |
| CC(C)C.C[N+]1=CCC1=O | 127 ± 3 | 303 ± 3 |
| C=C(O)/[N+](C)=C\C(C)(C)C | 43 ± 3 | 318 ± 3 |